Computed reactions and barriers (gas phase, no zero-point energy; products apart; ±0.7 kcal/mol)

C=C[C@]([C@H]1C[C@]1(F)[SiH3])([NH2:1])[SH:2] → C=C[C@]([C@H]1C[C@]1(F)[SiH3])([NH3+:1])[S-:2] ([1,3] hydrogen shift): broken S2–H3; formed N1–H3; ΔE = 18.9 kcal/mol, Ea = 30.4 kcal/mol

C=C[C@:1](N)([SH:2])[C@H:3]1C[C@]1(F)[SiH3] → C=C[C:1](N)=[S:2].FC1([SiH3])C[CH2:3]1 (fragmentation): broken C1–C3, S2–H4; formed C3–H4; ΔE = 2.4 kcal/mol, Ea = 69.1 kcal/mol

C=[CH:1][C@@:2](N)([C@H]1C[C@]1(F)[SiH3])[SH:3] → C=[CH2:1].N[C:2]([C@H]1C[C@]1(F)[SiH3])=[S:3] (loss of ethylene): broken C1–C2, S3–H4; formed C1–H4; ΔE = 4.0 kcal/mol, Ea = 69.2 kcal/mol

C=C[C@](N)(S)[C@H:1]1[CH2:2][C@:3]1(F)[SiH3] → C=CC(N)(S)/[C:1]([CH3:2])=[C:3](\F)[SiH3] (rearrangement): broken C1–H4, C2–C3; formed C2–H4; ΔE = -8.6 kcal/mol, Ea = 71.2 kcal/mol